Lowest calculated barriers found (gas phase, electronic energies; reactants and products apart; closed-shell steps only)

From C=C/C(F)=C/SCCC

| product | barrier (kcal/mol) | reaction energy (kcal/mol) |
|---|---|---|
| CCCSC1CC=C1F | 42 ± 1 | 11 ± 1 |
| C=CC.C=CC(F)C=S | 56 ± 1 | 30 ± 1 |
| C=CC(=C)F.CCC=S | 74 ± 2 | 22 ± 1 |
| C=C=C=CSCCC.F | 85 ± 1 | 33 ± 1 |
| C=C[C@H](F)[C@H]1SC[C@@H]1C | 103 ± 1 | 0 ± 1 |
| C=C/C=C(\F)SCCC | 110 ± 1 | 0 ± 1 |

* * *

From CS.O=C1C=C(c2ccco2)C(=O)O1

| product | barrier (kcal/mol) | reaction energy (kcal/mol) |
|---|---|---|
| CSC(=O)/C=C(\C(=O)O)c1ccco1 | 36 ± 1 | -6 ± 1 |
| CS[C@H]1C(=O)OC(=O)[C@@H]1c1ccco1 | 45 ± 1 | -14 ± 1 |
| CSC1C(=O)OC(=O)/C1=C1\CC=CO1 | 45 ± 1 | -7 ± 1 |

* * *

From O=C1C=C(C(F)F)C(=O)O1.O=CO

| product | barrier (kcal/mol) | reaction energy (kcal/mol) |
|---|---|---|
| O=COC1(O)OC(=O)C=C1C(F)F | 17 ± 1 | -1 ± 1 |
| O=COC1(O)C=C(C(F)F)C(=O)O1 | 45 ± 1 | -2 ± 1 |

* * *

From C=CC=C.N#CC1=CC(=O)OC1=O

| product | barrier (kcal/mol) | reaction energy (kcal/mol) |
|---|---|---|
| N#C[C@]12CC=CC[C@H]1C(=O)OC2=O | 10 ± 1 | -44 ± 1 |
| N#CC1=CC2(CC=CCO2)OC1=O | 27 ± 1 | -20 ± 1 |
| C=C[C@H]1CN=C=C2C(=O)OC(=O)[C@@H]21 | 38 ± 1 | 14 ± 1 |

* * *

From CN.O=C1C=C(Br)C(=O)O1

| product | barrier (kcal/mol) | reaction energy (kcal/mol) |
|---|---|---|
| Br.CNC1=CC(=O)OC1=O | 13 ± 1 | -19 ± 1 |
| CNC(=O)/C=C(/Br)C(=O)O | 16 ± 1 | -16 ± 1 |
| CNC(=O)/C(Br)=C\C(=O)O | 16 ± 1 | -18 ± 1 |
| CNC1(O)OC(=O)C=C1Br | 26 ± 1 | -11 ± 1 |
| CNC1C(=O)OC(O)=C1Br | 59 ± 1 | 1 ± 1 |

* * *

From C1=CCC=C1.NC(=O)C1=CC(=O)OC1=O

| product | barrier (kcal/mol) | reaction energy (kcal/mol) |
|---|---|---|
| NC(=O)[C@]12C(=O)OC(=O)[C@H]1[C@H]1C=C[C@@H]2C1 | 3 ± 1 | -31 ± 1 |
| O=C1C=C(C(=O)NC2C=CCC2)C(=O)O1 | 58 ± 1 | -17 ± 1 |
| NC(=O)C1(C2=CC=CC2)C=C(O)OC1=O | 80 ± 1 | -3 ± 1 |

* * *

From CBN1CNOC1O

| product | barrier (kcal/mol) | reaction energy (kcal/mol) |
|---|---|---|
| C[BH-]1ONC/[N+]1=C\O | 40 ± 1 | 3 ± 1 |
| CBN(C=O)CNO | 49 ± 1 | -3 ± 1 |
| CB/N=C/N.O=CO | 60 ± 1 | -25 ± 1 |
| C=NOC(O)NBC | 77 ± 1 | 0 ± 1 |

* * *

From CO[C@H]1CNCN(OC)[C@@H]1N

| product | barrier (kcal/mol) | reaction energy (kcal/mol) |
|---|---|---|
| CO.CO[C@H]1CNC=N[C@@H]1N | 66 ± 1 | -27 ± 1 |
| C=NC[C@H](OC)[C@@H](N)NOC | 66 ± 1 | 15 ± 1 |
| CONCNCC(C=N)OC | 74 ± 1 | 18 ± 1 |
| CO[C@H]1CNCN[C@]1(N)OC | 75 ± 1 | -39 ± 1 |
| CO.COC1CNCN=C1N | 94 ± 1 | -28 ± 1 |

* * *

From CC1=C(C(O)S)CC1

| product | barrier (kcal/mol) | reaction energy (kcal/mol) |
|---|---|---|
| C=C(C)C(=C)C(O)S | 38 ± 1 | -5 ± 1 |
| CC1=C(C=O)CC1.S | 41 ± 1 | 9 ± 1 |
| CC1=C(C=S)CC1.O | 42 ± 1 | 8 ± 1 |
| C[C@H]1CC[C@]12S[C@H]2O | 53 ± 1 | -5 ± 1 |
| CC1=CCC1.OC=S | 56 ± 2 | 13 ± 1 |
| CC1(S)CC/C1=C/O | 60 ± 2 | -3 ± 1 |

* * *

From C=CCC1=CC(=O)OC1=O.O=[O+][O-]

| product | barrier (kcal/mol) | reaction energy (kcal/mol) |
|---|---|---|
| O=C1C=C(CC2COOO2)C(=O)O1 | 4 ± 1 | -56 ± 1 |
| C=CC[C@]12OOO[C@H]1C(=O)OC2=O | 7 ± 1 | -46 ± 1 |

* * *

From C[C@H]1[C@@H]2N[C@]12SC#N

| product | barrier (kcal/mol) | reaction energy (kcal/mol) |
|---|---|---|
| C/C=C/N[C]SC#N | 34 ± 1 | -18 ± 1 |

* * *

From C#CCC(F)=S.NSC12CP1C2

| product | barrier (kcal/mol) | reaction energy (kcal/mol) |
|---|---|---|
| C#CCC(F)SNSC12CP1C2 | 55 ± 1 | -7 ± 1 |